Computed reactions and their energies (gas phase, no zero-point energy; reactants and products apart; closed-shell steps only; ±0.5 kcal/mol)

{"reactant": "C1=NCON=C1.CNC(C)SC", "reactions_kcal_mol": [{"product": "C=NCO/N=C\\N(C)C(C)SC", "reaction_energy": -3.4}]}


{"reactant": "C/C=C(/Cl)C(O)O", "reactions_kcal_mol": [{"product": "C/C=C(/Cl)C=O.O", "reaction_energy": 9.0, "type": "loss of water"}, {"product": "C=C/C(Cl)=C\\O.O", "reaction_energy": 16.6, "type": "loss of water"}, {"product": "C/C=C/Cl.O=CO", "reaction_energy": 0.4, "type": "loss of formic acid"}, {"product": "C=C/C(Cl)=C/O.O", "reaction_energy": 11.5, "type": "loss of water"}]}


{"reactant": "C=C(C)[Si](C)(Br)BCC", "reactions_kcal_mol": [{"product": "CCB/C=C(/C)[SiH](C)Br", "reaction_energy": -8.4}, {"product": "CC1(C)BCC[Si]1(C)Br", "reaction_energy": -29.1}]}